Computed reactions and their energies (gas phase, electronic energies; products apart; closed-shell steps only; ±0.5 kcal/mol)

reactant: C[C:1](C#N)([OH:2])[O:3]C
product: C[C:1](C#N)=[O:2].C[OH:3]
bonds: broken C1–O3, O2–H4; formed O3–H4
reaction energy: 13.6 kcal/mol

reactant: CO[C:1](C)([OH:2])[C:3]#[N:4]
product: CO[C:1](C)=[O:2].[C-:3]#[NH+:4]
bonds: broken C1–C3, O2–H5; formed N4–H5
reaction energy: 12.4 kcal/mol

reactant: C[C:1](O)(C#[N:2])[O:3][CH3:4]
product: C[C:1](O)=C=[NH:2].[O:3]=[CH2:4]
bonds: broken C1–O3, C4–H5; formed N2–H5
reaction energy: 45.3 kcal/mol

reactant: CO[C:1](C#N)([CH3:2])[OH:3]
product: CO[C:1](C#N)=[CH2:2].[OH2:3]
bonds: broken C1–O3, C2–H4; formed O3–H4
reaction energy: 16.3 kcal/mol

reactant: C[O:1][C:2](O)(C#N)[CH3:3]
product: C[OH:1].N#C[C:2](O)=[CH2:3]
bonds: broken O1–C2, C3–H4; formed O1–H4
reaction energy: 21.6 kcal/mol

reactant: CO[C:1](C#N)([CH3:2])[OH:3]
product: CO[C:1](C#N)=[O:3].[CH4:2]
bonds: broken C1–C2, O3–H4; formed C2–H4
reaction energy: 1.7 kcal/mol

reactant: CCC[C:1](C#N)([OH:2])[SiH3:3]
product: CCC[C:1](C#N)=[SiH2:3].[OH2:2]
bonds: broken C1–O2, Si3–H4; formed O2–H4
reaction energy: 20.8 kcal/mol

reactant: C[CH2:4][CH2:3][C:1](O)([SiH3])C#[N:2]
product: C[CH:4]=[CH2:3].O[C:1]([SiH3])=C=[NH:2]
bonds: broken C1–C3, C4–H5; formed N2–H5
reaction energy: 48.8 kcal/mol

reactant: CCCC([SiH3])([OH:1])[C:2]#[N:3]
product: CCCC1([SiH3])[O:1][C:2]1=[NH:3]
bonds: broken O1–H4; formed O1–C2, N3–H4
reaction energy: 23.7 kcal/mol

reactant: CC[CH2:3][C:1]([SiH3])(C#N)[OH:2]
product: CC[CH3:3].N#C[C:1]([SiH3])=[O:2]
bonds: broken C1–C3, O2–H4; formed C3–H4
reaction energy: 20.5 kcal/mol